Calculated reaction energies (gas phase, no zero-point energy; reactants and products apart; machine-learned potential)

reactant: S=[C:1]1[O:2][C:3]2=NN[CH:4]1N2
product: S=[C:1]=[O:2].n1[nH][cH:4][nH+][c-:3]1
bonds: broken C1–C4, O2–C3
reaction energy: -73 ± 2 kcal/mol

reactant: S=C1OC2=NN[CH:1]1[NH:2]2
product: [S-]c1oc(=[NH:2])n[nH+][cH:1]1
bonds: broken C1–N2
reaction energy: -67 ± 2 kcal/mol

reactant: CC[C@]1(C([OH:1])=[S:2])OC(=S)[C@H]1N
product: CC[C@]1(C(=[O:1])[SH:2])OC(=S)[C@H]1N
bonds: broken O1–H3; formed S2–H3
reaction energy: -3 ± 1 kcal/mol

reactant: CC[C@:1]1(C(O)=[S:2])OC(=[S:3])[C@H:4]1N
product: CC[C:1]1=C(O)[S:2][S:3]/C(=[CH:4]\N)O1
bonds: broken C1–C4; formed S2–S3
reaction energy: +8 ± 1 kcal/mol

reactant: CC[C@@]1(C([OH:1])=[S:2])[C@H](N)[C:4](=S)[O:3]1
product: CC[C@@]1([OH:3])C(=[O:1])[S:2][C:4](=S)[C@H]1N
bonds: broken O1–H5, O3–C4; formed S2–C4, O3–H5
reaction energy: -22 ± 1 kcal/mol

reactant: CC[C@]1(C(=S)[OH:1])O[C:2](=[S:3])[C@H]1N
product: CC[C@]12O[C@:2]([SH:3])([C@H]1N)[O:1]C2=S
bonds: broken O1–H4; formed O1–C2, S3–H4
reaction energy: +13 ± 1 kcal/mol

reactant: CC[C@:1]1([C:2](=S)[OH:3])OC(=S)[C@H]1[NH2:4]
product: CC[C-:1]1OC(=S)C1[NH3+:4].S=[C:2]=[O:3]
bonds: broken C1–C2, O3–H5; formed N4–H5
reaction energy: +57 ± 1 kcal/mol

reactant: COCC(=O)C(S(=O)(=O)[CH3:2])[O-:1]
product: COCC(=O)C(S(=O)([O-])=[CH2:2])[OH:1]
bonds: broken C2–H3; formed O1–H3
reaction energy: +11 ± 1 kcal/mol

reactant: COCC(=O)[CH:1](S(C)(=O)=O)[O-:2]
product: COCC(=O)[C:1](=S(C)(=O)[O-])[OH:2]
bonds: broken C1–H3; formed O2–H3
reaction energy: 0 ± 1 kcal/mol

reactant: C[SiH2][C:2]#[C:3]F.O[SiH:1]1CC1
product: C[SiH2]/[C:2]([Si:1]1(O)CC1)=[CH:3]\F
bonds: broken Si1–H4; formed Si1–C2, H4–C3
reaction energy: -58 ± 1 kcal/mol

reactant: C1C[SiH]1[OH:1].C[SiH2][C:2]#[C:3]F
product: C[SiH2]/[CH:2]=[C:3](\F)[O:1][SiH]1CC1
bonds: broken O1–H4; formed O1–C3, H4–C2
reaction energy: -42 ± 1 kcal/mol

reactant: C1C[SiH]1[OH:1].C[SiH2:2][C:3]#[C:4]F
product: C[SiH2:2]/[C:4](F)=[CH:3]/[O:1][SiH]1CC1
bonds: broken O1–H5, Si2–C3; formed O1–C3, H5–C3, Si2–C4
reaction energy: -33 ± 1 kcal/mol